Calculated reactions, lowest barriers found (electronic energies, gas phase; products apart; closed-shell steps only)

Reactant: C=NC(C)CN(OC)C(C)C
Product: C=NC(C)/C=N/C(C)C.CO
Barrier: 2.70 ± 0.03 eV
Reaction energy: -0.87 ± 0.03 eV

Reactant: C=NC(C)CN(OC)C(C)C
Product: C#N.CCCN(OC)C(C)C
Barrier: 3.41 ± 0.09 eV
Reaction energy: +0.14 ± 0.03 eV